Partners for COCCS: lowest computed barriers found (gas phase, electronic energies; reactants and products apart; closed-shell steps only; machine-learned potential)

vinyl alcohol: COCCSC(C)O, barrier 42.8 ± 0.6 kcal/mol, ΔE -21.8 ± 0.6 kcal/mol
1-methoxybutadiene: C=CC(COC)SCCOC, barrier 49.6 ± 2.1 kcal/mol, ΔE -12.3 ± 0.8 kcal/mol
hydroxylamine: COCCSN.O, barrier 61.4 ± 2.1 kcal/mol, ΔE -35.1 ± 0.5 kcal/mol
hydrazine: COCCSN.N, barrier 62.8 ± 2.1 kcal/mol, ΔE -21.7 ± 0.5 kcal/mol
trimethylamine: CNC.COCCSC, barrier 64.7 ± 0.6 kcal/mol, ΔE -1.8 ± 0.6 kcal/mol
phosphine: C.POCCS, barrier 87.9 ± 0.4 kcal/mol, ΔE -18.5 ± 0.4 kcal/mol